Computed reactions and their energies (gas phase, no zero-point energy; reactants and products apart; closed-shell steps only; from a machine-learned potential, ±0.6 kcal/mol)

BrCC1CCC1.[N-]=[N+]=N

| product | reaction energy (kcal/mol) |
|---|---|
| N=[N+](Br)[N-]CC1CCC1 | 27.4 |
| Br.[N-]=[N+]=NCC1CCC1 | 3.0 |
| N=NN1CCCC1CBr | -25.9 |

C=C=C(Cl)CF.OC[S+]1[BH2-]C1Cl

| product | reaction energy (kcal/mol) |
|---|---|
| C=C(Cl)C(Cl)(CF)CBSCO | -65.0 |
| C=O.FC/C(Cl)=C\C[S+]1[BH2-]C1Cl | -16.9 |
| FC/C(Cl)=C\COC[S+]1[BH2-]C1Cl | -26.6 |

CBC.OB(O)CBr

| product | reaction energy (kcal/mol) |
|---|---|
| CB(C)OB(O)CBr.[H][H] | -24.5 |
| C.CBOB(O)CBr | -29.1 |
| CB(C)C(Br)B(O)O.[H][H] | -1.4 |

BO.C[Si](C)(C)CBr

| product | reaction energy (kcal/mol) |
|---|---|
| C[Si](C)(C)C(Br)BO.[H][H] | -3.5 |
| C[Si](C)(CBr)C[BH2-][OH2+] | 20.0 |
| BO[Si](C)(C)C.CBr | -20.5 |
| BO[Si](C)(C)CBr.C | -25.6 |
| C[Si](C)(C)C.OBBr | -34.4 |

CC1(N)CN(N)SC1(C)C

| product | reaction energy (kcal/mol) |
|---|---|
| C=[N+](N)[S-].CC(C)=C(C)N | 42.1 |
| CC(C)(S)C(C)(N)CN=N | 8.1 |
| C=C(C)C(C)(N)CN(N)S | 21.4 |
| CC(=N)CN(N)SC(C)C | 10.8 |

C/C(=C/CP)OC(C)N

| product | reaction energy (kcal/mol) |
|---|---|
| C=CN.CC(=O)CCP | 7.7 |
| C/C(O)=C/CP.CC=N | 14.7 |

F.FC(F)(F)CBr

| product | reaction energy (kcal/mol) |
|---|---|
| Br.FCC(F)(F)F | 8.6 |

CPCC(O)CON

| product | reaction energy (kcal/mol) |
|---|---|
| CP/C=C/CON.O | 15.4 |
| CPC.NOCC=O | 17.6 |